Calculated reaction energies (gas phase, no zero-point energy; products apart; machine-learned potential, ±0.8 kcal/mol)

**C/C=C(C(N)=O)\C(=C\O)NC**

| product | reaction energy (kcal/mol) | kind |
|---|---|---|
| C=C/C(C(N)=O)=C(\CO)NC | 1.5 | [1,5] hydrogen shift |
| C/C=C\C(=C\O)NC.N=C=O | 20.0 | loss of isocyanic acid |